Easiest reactions found, calculated (gas phase, no zero-point energy; machine-learned potential, ±2 kJ/mol)

**N#CC/C=C/C=[OH+]**

| product | barrier (kJ/mol) | reaction energy (kJ/mol) |
|---|---|---|
| N#CCC1C=C[OH+]1 | 201 | 136 |
| [NH+]#C/C=C/C=C/O | 256 | -37 |
| [NH+]#C/C=C\C=C/O | 277 | -31 |
| [NH+]#CC/C=C/[C]O | 309 | 250 |
| N#C/C=C/C=C/[OH2+] | 445 | 112 |